Computed reactions, easiest found (gas phase, electronic energies; relative to separate molecules; products apart, ions in contact; closed-shell steps only; machine-learned potential)

# C1CSSCO1.O=C1CN=C1F
- O=C(C/N=C/F)C1CSSCO1: barrier 72.4 ± 0.8 kcal/mol; reaction energy -30.9 ± 0.8 kcal/mol
- O=C(C/N=C/F)C1COCSS1: barrier 74.4 ± 0.8 kcal/mol; reaction energy -29.6 ± 0.8 kcal/mol

# FC1(Cl)CNCOS1
- C=NCC(F)(Cl)SO: barrier 43.1 ± 0.6 kcal/mol; reaction energy 9.5 ± 0.6 kcal/mol
- Cl.FC1=CNCOS1: barrier 48.2 ± 0.6 kcal/mol; reaction energy 17.6 ± 0.6 kcal/mol
- FC1(CCl)NCOS1: barrier 63.3 ± 0.6 kcal/mol; reaction energy -4.9 ± 0.6 kcal/mol
- O=CNCC(F)(S)Cl: barrier 66.5 ± 2.1 kcal/mol; reaction energy -26.5 ± 0.6 kcal/mol
- F/C(Cl)=C/NCOS: barrier 84.6 ± 2.2 kcal/mol; reaction energy 19.6 ± 0.6 kcal/mol

# C=C(F)CC=O.FPC1=NSS1
- C=C(F)/C=C/O[PH](F)=C1NSS1: barrier 27.7 ± 0.8 kcal/mol; reaction energy 14.6 ± 0.9 kcal/mol
- CC(F)(CC=O)P(F)C1=NSS1: barrier 27.8 ± 0.8 kcal/mol; reaction energy -29.1 ± 0.8 kcal/mol
- CC(F)(CC=O)N1SS/C1=P/F: barrier 29.2 ± 0.8 kcal/mol; reaction energy -10.3 ± 0.8 kcal/mol
- O=CCC(F)CP(F)C1=NSS1: barrier 33.0 ± 0.8 kcal/mol; reaction energy -30.2 ± 0.8 kcal/mol
- C=C(F)CCOP(F)C1=NSS1: barrier 42.9 ± 0.8 kcal/mol; reaction energy -37.2 ± 0.8 kcal/mol

# [NH2+]=COC(F)(F)F
- F.N=C[O+]=C(F)F: barrier 47.0 ± 0.5 kcal/mol; reaction energy 43.7 ± 0.5 kcal/mol
- O=C(F)F.[NH2+]=CF: barrier 52.0 ± 0.5 kcal/mol; reaction energy 3.9 ± 0.5 kcal/mol
- N=C[OH+]C(F)(F)F: barrier 61.4 ± 0.5 kcal/mol; reaction energy 45.5 ± 0.5 kcal/mol
- F.N[C][O+]=C(F)F: barrier 69.5 ± 0.5 kcal/mol; reaction energy 61.2 ± 0.5 kcal/mol
- C#[NH+].F.O=C(F)F: barrier 84.2 ± 0.5 kcal/mol; reaction energy 23.4 ± 0.5 kcal/mol
- N[C][OH+]C(F)(F)F: barrier 94.5 ± 0.5 kcal/mol; reaction energy 68.1 ± 0.5 kcal/mol

# CCNC1(C)CNC=C=C1Cl
- CC/N=C(\C)CNCC#CCl: barrier 48.0 ± 0.8 kcal/mol; reaction energy 3.1 ± 0.8 kcal/mol
- CCN1[C@]2(C)CNC=C[C@]12Cl: barrier 66.8 ± 0.8 kcal/mol; reaction energy -27.5 ± 0.8 kcal/mol
- C=C=C(Cl)C(C)(C=N)NCC: barrier 72.5 ± 0.8 kcal/mol; reaction energy -7.1 ± 0.8 kcal/mol

# N=C[C@@H]1C[C@](N)(F)C(=O)N1
- F.N=CC1CC(=N)C(=O)N1: barrier 51.9 ± 0.7 kcal/mol; reaction energy 13.7 ± 0.7 kcal/mol

# CC[C@@H](S)[C@@H](C)C1CC1
- C/C=C/C(C)C1CC1.S: barrier 68.8 ± 0.7 kcal/mol; reaction energy 20.2 ± 0.6 kcal/mol
- C/C=C\C(C)C1CC1.S: barrier 70.1 ± 0.6 kcal/mol; reaction energy 21.0 ± 0.6 kcal/mol
- C=C(C)[C@H](C)[C@H](S)CC: barrier 71.3 ± 2.1 kcal/mol; reaction energy -7.7 ± 0.6 kcal/mol
- CC[C@H]1SCCC[C@@H]1C: barrier 73.6 ± 0.6 kcal/mol; reaction energy -26.9 ± 0.6 kcal/mol
- CCC1CC1.CCC=S: barrier 78.7 ± 0.6 kcal/mol; reaction energy 22.4 ± 0.6 kcal/mol
- CC.CC(C=S)C1CC1: barrier 81.1 ± 0.6 kcal/mol; reaction energy 21.0 ± 0.6 kcal/mol

# CPC1(C)CC(=O)CO1
- C/P=C(\C)CC(=O)CO: barrier 54.1 ± 0.6 kcal/mol; reaction energy 6.7 ± 0.6 kcal/mol
- C/P=C(/C)CC(=O)CO: barrier 54.8 ± 0.6 kcal/mol; reaction energy 7.9 ± 0.6 kcal/mol
- CP/C(C)=C/C(=O)CO: barrier 73.3 ± 0.6 kcal/mol; reaction energy 7.4 ± 0.6 kcal/mol
- CPC1(C)C=C(O)CO1: barrier 79.4 ± 0.6 kcal/mol; reaction energy 11.7 ± 0.6 kcal/mol
- C[C@@]12C[C@@](O)(CO1)CP2: barrier 80.8 ± 0.7 kcal/mol; reaction energy -0.6 ± 0.6 kcal/mol
- CPC1(C)CC(O)=CO1: barrier 81.8 ± 0.6 kcal/mol; reaction energy 13.8 ± 0.6 kcal/mol
- CP1CC1(C)OCC=O: barrier 85.3 ± 2.1 kcal/mol; reaction energy 22.9 ± 0.6 kcal/mol
- C.C/P=C1/CC(=O)CO1: barrier 100.4 ± 0.7 kcal/mol; reaction energy 18.1 ± 0.6 kcal/mol

# CCC(C#CO)OC(=O)CCl
- CCC=C=C(O)OC(=O)CCl: barrier 36.1 ± 0.8 kcal/mol; reaction energy -6.9 ± 0.8 kcal/mol
- CCC=C=C=O.O=C(O)CCl: barrier 50.0 ± 0.8 kcal/mol; reaction energy -2.4 ± 0.8 kcal/mol
- C=C.O=C(CCl)OC=C=CO: barrier 56.2 ± 0.8 kcal/mol; reaction energy 22.4 ± 0.8 kcal/mol
- C/C=C/C#CO.O=C(O)CCl: barrier 57.1 ± 0.8 kcal/mol; reaction energy 12.5 ± 0.8 kcal/mol
- CCC(C=C=O)OC(=O)CCl: barrier 61.9 ± 0.8 kcal/mol; reaction energy -31.4 ± 0.8 kcal/mol
- O=C(CCl)OC1C=C(O)CC1: barrier 62.6 ± 2.1 kcal/mol; reaction energy -43.3 ± 0.8 kcal/mol
- CCC(C#CO)O/C(O)=C\Cl: barrier 70.0 ± 0.8 kcal/mol; reaction energy 26.4 ± 0.8 kcal/mol

# F[C@@](Cl)(C#CCl)[C@H]1CN1
- FC(=C=C(Cl)Cl)C1CN1: barrier 50.4 ± 0.6 kcal/mol; reaction energy -3.4 ± 0.6 kcal/mol
- C1=NC1.FC(Cl)=C=CCl: barrier 56.9 ± 0.6 kcal/mol; reaction energy 32.2 ± 0.6 kcal/mol
- F[C@@]1(Cl)C=C(Cl)N2C[C@@H]21: barrier 74.7 ± 2.1 kcal/mol; reaction energy -39.4 ± 0.7 kcal/mol
- ClC#C/C(Cl)=C1/CN1.F: barrier 75.0 ± 0.7 kcal/mol; reaction energy 18.3 ± 0.6 kcal/mol
- F[C@@]12[Cl+][C-]1[C@@H](Cl)[C@H]1N[C@H]12: barrier 77.6 ± 0.7 kcal/mol; reaction energy 31.2 ± 0.6 kcal/mol
- C1=CN1.FC(Cl)=C=CCl: barrier 81.4 ± 0.6 kcal/mol; reaction energy 65.6 ± 0.7 kcal/mol

# B/C=C/C=O.OC(Cl)CBr
- B/C=C/[C@@H](O)O[C@@H](Cl)CBr: barrier 40.8 ± 0.7 kcal/mol; reaction energy -7.7 ± 0.7 kcal/mol
- BC[C@@H](C=O)O[C@H](Cl)CBr: barrier 47.6 ± 0.7 kcal/mol; reaction energy -10.0 ± 0.7 kcal/mol

# CC(C)(O)/C(N)=N/N
- CC(C)(O)/C(N)=[NH+]/[NH-]: barrier 65.4 ± 0.6 kcal/mol; reaction energy 28.3 ± 0.6 kcal/mol
- C=C(C)/C(N)=N/N.O: barrier 70.8 ± 0.6 kcal/mol; reaction energy 14.6 ± 0.6 kcal/mol
- CC(C)=O.N/C=N\N: barrier 90.2 ± 0.6 kcal/mol; reaction energy 15.6 ± 0.6 kcal/mol